Lowest calculated barriers found (electronic energies, gas phase; reactants and products apart; closed-shell steps only; machine-learned potential)

reaction, barrier, reaction energy (kJ/mol)
C=C(C)OCCBr>>C=CBr.CC(C)=O,212 ± 2,29 ± 2
C=C(C)OCCBr>>Br.C=COC(=C)C,270 ± 2,84 ± 2
C=C(C)OCCBr>>C=C(C)O.C=CBr,315 ± 2,75 ± 2
C=C(C)OCCBr>>C=C=C.OCCBr,357 ± 2,142 ± 2
C=NC#CC#N.CN(N)[PH]#[N+][S-]>>CN(N)PN1CN=C=C(C#N)S1,27 ± 9,-190 ± 9
C=NC#CC#N.CN(N)[PH]#[N+][S-]>>CN(N)P/N=S1\CN1C#CC#N,30 ± 9,0 ± 9
CNSN(/C=C/P)CO>>C=O.CNS/N=C/CP,164 ± 3,74 ± 3
CNSN(/C=C/P)CO>>C=O.CNSN/C=C/P,241 ± 3,74 ± 3
[C-]#[N+]/C([O-])=C/C(F)F>>O=C1N=[C-]C1C(F)F,167 ± 2,149 ± 2
C/C(=N\Br)NC(C)OS>>C/C(NBr)=[NH+]/C(C)O[S-],115 ± 3,110 ± 3
C/C(=N\Br)NC(C)OS>>CC(=N)N(S)Br.CC=O,191 ± 3,75 ± 3
C/C(=N\Br)NC(C)OS>>C/C=N/C(C)=N/Br.OS,207 ± 3,85 ± 3
C#C[C@@H](C)[C@](N)(F)N=O>>C#CC=C.N/C(F)=N/O,179 ± 3,30 ± 3
C#C[C@@H](C)[C@](N)(F)N=O>>C#CC(C)/[N+]([O-])=C(\N)F,184 ± 3,27 ± 3
C#CC(=N)CC(C)CC>>C#CC(=C)N.C=CCC,261 ± 3,116 ± 3
C#CC(=N)CC(C)CC>>C=C1CC(CC)CC1=N,298 ± 9,-132 ± 3
C#CC(=N)CC(C)CC>>CC1CCC=C=C(N)C1,339 ± 3,-16 ± 3
C[C@@H]1[C@H]2CC[C@@H]1[C@@](C)(F)C2>>C=C1C[C@@H]2CC[C@H]1[C@@H]2C.F,235 ± 3,69 ± 3
C[C@@H]1[C@H]2CC[C@@H]1[C@@](C)(F)C2>>CC1=C[C@@H]2CC[C@H]1[C@@H]2C.F,243 ± 3,78 ± 3
C[C@@H]1[C@H]2CC[C@@H]1[C@@](C)(F)C2>>C[C@@H]1[C@H]2C[C@H]3[C@@H]1[C@@]3(C)C2.F,323 ± 3,72 ± 3